Isomers, calculated energies in kcal/mol (gas phase, electronic energies; best shapes found; ±0.6 kcal/mol)

isomer,energy
NCC/C=N\O,0
NCC/C=[NH+]\[O-],10
NCC[C]NO,40

isomer,energy
CC/C(CC(C)=O)=N\O,0
CC/C(CCC=O)=N\O,6
CCC(/C=C/CO)=N\O,15
CC/C(CC1CO1)=N\O,28

isomer,energy
NC(=O)C/C=N/O,0
N=C(O)C/C=N/O,11
NC(=O)C/C=[NH+]/[O-],11
NC(=O)CCN=O,14

isomer,energy
N#CC1=CC=C(N)C1N,0
N#CC#C/C=C(\N)CN,28
N#CC=C=C/C(N)=C/N,31
N=C=CC1=CC(=N)C1N,48